Calculated reactions, lowest barriers found (gas phase, electronic energies; products apart; closed-shell steps only; from a machine-learned potential)

**CC(=O)CC(C)(C)F**

| product | reaction energy (kJ/mol) | barrier (kJ/mol) |
|---|---|---|
| C=C(C)C.CC(=O)F | +56 ± 2 | 232 ± 2 |
| CC(=O)C=C(C)C.F | +64 ± 2 | 233 ± 2 |
| C=C(C)CC(C)=O.F | +75 ± 2 | 237 ± 2 |
| C=C(O)CC(C)(C)F | +42 ± 2 | 288 ± 2 |
| C/C(O)=C/C(C)(C)F | +52 ± 2 | 289 ± 2 |
| C.CC(C)(F)C=C=O | +110 ± 2 | 381 ± 2 |

**CSC1=C(C)CN1**

| product | reaction energy (kJ/mol) | barrier (kJ/mol) |
|---|---|---|
| C=C(C)C(=N)SC | -90 ± 2 | 119 ± 2 |
| C[C@]12CN[C@@]1(C)S2 | -33 ± 2 | 273 ± 9 |

**C#COC(N)CC=C**

| product | reaction energy (kJ/mol) | barrier (kJ/mol) |
|---|---|---|
| C=C=O.C=CCC=N | -57 ± 2 | 65 ± 2 |
| C=C/C=C/N.C=C=O | -73 ± 2 | 96 ± 2 |
| C=C/C=C\N.C=C=O | -72 ± 2 | 100 ± 2 |
| C=CCC(N)C=C=O | -132 ± 2 | 129 ± 2 |

**O=C(C(=S)S)C(S)S**

| product | reaction energy (kJ/mol) | barrier (kJ/mol) |
|---|---|---|
| OC1(C(S)S)SC1=S | +52 ± 2 | 88 ± 2 |
| O[C@]1(C(=S)S)S[C@@H]1S | +26 ± 2 | 93 ± 2 |
| O=C1C(S)SC1(S)S | +24 ± 2 | 139 ± 2 |
| O=C(C=S)C(=S)S.S | +97 ± 2 | 218 ± 2 |
| O=C1C(=S)SC1S.S | +59 ± 2 | 221 ± 2 |